Calculated reactions, lowest barriers found (gas phase, electronic energies; relative to separate molecules)

reactant: C=C1OC(C)OC(C)(C)C1=N
product: C=COC(C)(C)C(=N)C(C)=O
barrier: 54.9 ± 0.8 kcal/mol
reaction energy: +9.4 ± 0.8 kcal/mol

reactant: C=C1OC(C)OC(C)(C)C1=N
product: CC1OC2=C(NC2)C(C)(C)O1
barrier: 61.7 ± 0.8 kcal/mol
reaction energy: +27.5 ± 0.8 kcal/mol

reactant: C=C1OC(C)OC(C)(C)C1=N
product: C[C@@H]1OC(C)(C)C2=N[C@@]2(C)O1
barrier: 64.6 ± 2.1 kcal/mol
reaction energy: +29.4 ± 0.8 kcal/mol

reactant: C=C1OC(C)OC(C)(C)C1=N
product: C=C(OC(C)=O)C(N)=C(C)C
barrier: 64.7 ± 0.8 kcal/mol
reaction energy: -7.7 ± 0.8 kcal/mol

reactant: C=C1OC(C)OC(C)(C)C1=N
product: C#CC(=N)C(C)(C)OC(C)O
barrier: 81.9 ± 0.8 kcal/mol
reaction energy: +28.9 ± 0.8 kcal/mol

reactant: C=C1OC(C)OC(C)(C)C1=N
product: C=COC(C)OC(C)(C)C#N
barrier: 103.8 ± 0.8 kcal/mol
reaction energy: +10.2 ± 0.8 kcal/mol

reactant: C=NCC#CS.O=C1CN1
product: SC#CCNCOC1=NC1
barrier: 10.6 ± 0.7 kcal/mol
reaction energy: -11.2 ± 0.7 kcal/mol

reactant: C=NCC#CS.O=C1CN1
product: C=NC/C=C(\S)N1CC1=O
barrier: 54.2 ± 0.7 kcal/mol
reaction energy: -38.2 ± 0.7 kcal/mol